Loss of methanol, calculated barrier and reaction energy (electronic energies, gas phase; products apart; closed-shell steps only; from a machine-learned potential, ±0.7 kcal/mol)

barrier, reaction energy in kcal/mol
CO[C@](C)(O)NS[C@](C)(F)Br>>CC(=O)NSC(C)(F)Br.CO  38.0  +0.2
CO[C@](C)(O)NS[C@](C)(F)Br>>C/C(O)=N\SC(C)(F)Br.CO  55.0  +9.4
C/C(S)=C(\C)C(C)(C)CO>>CC(=S)C(C)=C(C)C.CO  60.6  +16.5
CC[C@](C)(OC)[C@H](C)P>>C=C(CC)C(C)P.CO  65.0  +16.6
COCCN(C=O)CO>>CO.COCCN=C=O  98.0  +18.7
CC/C(CS)=C(\O)CO>>CCC(=C=O)CS.CO  105.6  +21.8